Calculated reaction energies (gas phase, electronic energies; reactants and products apart; ±1.9 kJ/mol)

CBC.CC(N)Br

| product | reaction energy (kJ/mol) |
|---|---|
| CB(C)CC(N)Br.[H][H] | +9 |


CC(Br)S(C)(=O)=O.O

| product | reaction energy (kJ/mol) |
|---|---|
| CC(Br)S(C)(=O)(O)O | +183 |
| C.CC(Br)S(=O)(=O)O | -15 |


[SiH3]C(Br)CCl

| product | reaction energy (kJ/mol) |
|---|---|
| C=CBr.[SiH3]Cl | -16 |
| Br.[SiH3]/C=C/Cl | +77 |
| C=C([SiH3])Br.Cl | +71 |